Calculated start, saddle point and product (gas phase, electronic energies; machine-learned potential, ±3 kJ/mol)

C=COC#CC(C)(C=C)CN → C=COC#C/C(C)=C\C.C=N

Start (Å)
C -4.52 -1.60 -0.59
C -3.29 -1.15 -0.69
O -2.65 -0.63 0.43
C -1.42 -0.20 0.23
C -0.30 0.20 0.06
C 1.06 0.72 -0.09
C 1.10 1.77 -1.20
C 2.06 -0.37 -0.40
C 1.82 -1.68 -0.42
C 1.48 1.41 1.24
N 1.45 0.58 2.43
H -5.01 -2.00 -1.47
H -5.06 -1.58 0.35
H -2.69 -1.13 -1.59
H 0.43 2.60 -0.97
H 2.11 2.17 -1.31
H 0.81 1.34 -2.15
H 3.07 -0.00 -0.59
H 2.62 -2.38 -0.63
H 0.83 -2.07 -0.22
H 2.49 1.80 1.11
H 0.82 2.26 1.40
H 2.04 -0.24 2.30
H 0.52 0.23 2.59

Saddle point (Å), 213 kJ/mol above the start
C -4.72 -1.22 -0.80
C -3.53 -0.69 -1.01
O -2.83 -0.11 0.04
C -1.56 0.09 -0.18
C -0.38 0.28 -0.35
C 1.03 0.50 -0.52
C 1.42 1.70 -1.34
C 1.91 -0.56 -0.34
C 1.63 -1.65 0.49
C 1.35 1.19 1.67
N 1.72 0.14 2.40
H -5.27 -1.64 -1.63
H -5.16 -1.24 0.18
H -3.02 -0.65 -1.97
H 1.01 2.62 -0.91
H 2.51 1.80 -1.38
H 1.04 1.62 -2.36
H 2.94 -0.38 -0.62
H 2.38 -2.43 0.58
H 0.60 -1.98 0.58
H 2.06 1.97 1.41
H 0.30 1.44 1.65
H 2.74 0.14 2.51
H 1.61 -0.88 1.71

Product (Å), +62 kJ/mol from the start
C -4.88 -0.28 -1.11
C -3.56 -0.24 -1.27
O -2.74 -0.05 -0.17
C -1.45 0.00 -0.43
C -0.26 0.03 -0.61
C 1.15 0.16 -0.84
C 1.58 1.32 -1.69
C 2.02 -0.71 -0.30
C 1.68 -1.88 0.56
C 1.10 0.95 2.55
N 1.98 0.44 3.31
H -5.50 -0.44 -1.97
H -5.33 -0.16 -0.14
H -3.04 -0.36 -2.21
H 1.26 2.26 -1.25
H 2.67 1.33 -1.80
H 1.14 1.26 -2.68
H 3.08 -0.53 -0.49
H 2.17 -2.78 0.19
H 0.61 -2.04 0.58
H 1.09 2.00 2.24
H 0.31 0.32 2.17
H 2.66 1.15 3.59
H 2.03 -1.71 1.58

Bond lengths, start to saddle to product (Å; atoms in order): C6-C10 1.55, 2.32, 3.48; N11-H24 1.01, 1.24, 2.77; C9-H24 3.79, 1.44, 1.09